Computed reactions, easiest found (gas phase, electronic energies; reactants and products apart; machine-learned potential)

reaction, barrier, reaction energy (kcal/mol)
CC1=C(N)ON(C)C1=C=O>>CN=C=C(C)C(N)=O.[C-]#[O+],8.3 ± 0.7,-55.2 ± 0.7
CC1CC=C1Br.N/C=C(/F)P1NO1>>C[C@H]1C=C[C@]1(Br)[C@@H](N)[C@@H](F)P1NO1,36.8 ± 1.0,-21.3 ± 0.9
CC1CC=C1Br.N/C=C(/F)P1NO1>>C[C@H]1C=C[C@@]1(Br)[C@H](N)[C@H](F)P1NO1,41.2 ± 0.9,-19.1 ± 0.9
ClC#CC1(Cl)CO1>>O=C(C#CCl)CCl,47.6 ± 0.5,-24.8 ± 0.5
ClC#CC1(Cl)CO1>>O=CC(Cl)C#CCl,49.6 ± 2.1,-20.3 ± 0.5
ClC#CC1(Cl)CO1>>ClC(Cl)=C=C1CO1,53.1 ± 0.5,4.4 ± 0.5
ClC#CC1(Cl)CO1>>Cl[C]/C(Cl)=C1/CO1,55.8 ± 0.5,34.7 ± 0.5
ClC#CC1(Cl)CO1>>ClC1=C=C(Cl)OC1,58.6 ± 0.5,-1.5 ± 0.5
ClC#CC1(Cl)CO1>>O=CC(Cl)=C=CCl,79.7 ± 0.6,-29.2 ± 0.5
C/C(=C\N)PO.OC(O)CS>>C[C@H](PO)[C@H](N)O[C@H](O)CS,40.4 ± 0.8,-11.7 ± 0.8
C/C(=C\N)PO.OC(O)CS>>C[C@](CN)(O[C@H](O)CS)PO,61.6 ± 0.8,-6.7 ± 0.8
C/C(=C\N)PO.OC(O)CS>>CC(CN)(PO)SCC(O)O,61.8 ± 0.8,-11.3 ± 0.8
C/C(=C\N)PO.OC(O)CS>>C/C(=C\N)P(O)OC(O)CS.[H][H],68.6 ± 0.8,-3.7 ± 0.8
N/C=C1/[C@H](O)[C@H]1CF>>C=C/C(C=N)=C\O.F,37.0 ± 2.1,-13.1 ± 0.6
N/C=C1/[C@H](O)[C@H]1CF>>N/C=C\C(C=O)CF,56.9 ± 0.7,-28.3 ± 0.6
C/N=N/C1=NC(=S)OC1>>CN1N=C2COC(=S)N21,48.3 ± 0.6,36.8 ± 0.6
C/N=N/C1=NC(=S)OC1>>C=N/N=C1/COC(=S)N1,51.7 ± 2.1,-20.1 ± 0.6
C/N=N/C1=NC(=S)OC1>>C/N=N/C(C=O)N=C=S,52.5 ± 0.6,0.3 ± 0.6
C/N=N/C1=NC(=S)OC1>>C=[NH+]/N=C1/COC([S-])=N1,55.1 ± 0.6,-5.0 ± 0.6
C/N=N/C1=NC(=S)OC1>>C=NNC1=NC(=S)OC1,62.9 ± 0.6,-14.0 ± 0.6
C/N=N/C1=NC(=S)OC1>>C/N=N/c1coc(S)n1,73.9 ± 0.7,-3.5 ± 0.6